Calculated reactions and barriers (gas phase, no zero-point energy; relative to separate molecules)

O=C1NC(=O)[CH:2]=[CH:1]1.[O+](=[O:3])[O-:4] → O=C1NC(=O)[C@H:2]2[C@@H:1]1[O:4]O[O:3]2 ([3+2] cycloaddition): formed C1–O4, C2–O3; reaction energy -50 ± 1 kcal/mol; Ea = 5 ± 1 kcal/mol

O=C1C=CC(=O)[NH:1]1.[O+](=[O:2])[O-:3] → O=C1C=CC(=O)[N:1]1[O:2]O[OH:3] (addition): broken N1–H4; formed N1–O2, H4–O3; reaction energy -7 ± 1 kcal/mol; Ea = 35 ± 2 kcal/mol

O=C1C=[CH:1]C(=O)N1.[O+](=[O:2])[O-:3] → O=C1C=[C:1]([O:2]O[OH:3])C(=O)N1 (addition): broken C1–H4; formed C1–O2, H4–O3; reaction energy -47 ± 1 kcal/mol; Ea = 41 ± 2 kcal/mol

O=C1C=C([C:1]#[CH:2])C(=O)N1.[O+](=[O:3])[O-:4] → O=C1C=C([C:1]2=[CH:2][O:4]O[O:3]2)C(=O)N1 ([3+2] cycloaddition): formed C1–O3, C2–O4; reaction energy -66 ± 1 kcal/mol; Ea = 9 ± 1 kcal/mol

COc1ccc([C:2]2=[CH:1]C(=O)NC2=O)cc1.[O+](=[O:3])[O-:4] → COc1ccc([C@:2]23C(=O)NC(=O)[C@H:1]2[O:3]O[O:4]3)cc1 ([3+2] cycloaddition): formed C1–O3, C2–O4; reaction energy -47 ± 1 kcal/mol; Ea = 3 ± 1 kcal/mol

COc1cc[c:1](C2=CC(=O)NC2=O)[cH:2]c1.[O+](=[O:3])[O-:4] → COC1=C[C@@H:2]2[C@:1](C3=CC(=O)NC3=O)(C=C1)[O:3]O[O:4]2 (cycloaddition): formed C1–O3, C2–O4; reaction energy -20 ± 1 kcal/mol; Ea = 13 ± 1 kcal/mol